Computed reactions and their energies (gas phase, electronic energies; products apart; closed-shell steps only; machine-learned potential, ±3 kJ/mol)

CC1(C)C=CNCC1=S
  C.CC1=CC=NCC1=S   energy change 34 kJ/mol  (loss of methane)
  CC1(C)[C@@H]2C=NC[C@@]21S   energy change 27 kJ/mol